Easiest reactions found, calculated (gas phase, no zero-point energy; relative to the pair in contact; products in contact; from a machine-learned potential)

reaction, reaction energy, barrier (kcal/mol)
O=C=CCCO.O=[N+]=O >> O=[N+]([O-])O/C=C/CC=[OH+]  -10.9 ± 0.6  15.9 ± 0.7
O=C=CCCO.O=[N+]=O >> C=CC#[O+].O=NOCO  -40.1 ± 0.6  19.4 ± 2.1
O=C=CCCl.[CH2-]C#N >> C=C=C=O.CC#N.[Cl-]  -20.6 ± 0.6  0.5 ± 0.6
O=C=CCCl.[CH2-]C#N >> CC#N.O=[C-]/C=C/Cl  +9.1 ± 0.6  14.7 ± 0.6
CN(C)/C=C\Cl.[F-] >> C#CN(C)C.F.[Cl-]  -6.4 ± 0.5  10.6 ± 0.5
CN(C)/C=C\Cl.[F-] >> CN(C)/C=C\F.[Cl-]  -21.9 ± 0.5  27.7 ± 0.5
CN(C)/C=C\Cl.[F-] >> CN(C)/C=C/F.[Cl-]  -20.8 ± 0.5  34.2 ± 0.5
CN(C)/C=C\Cl.[F-] >> CF.C[N-]/C=C\Cl  +20.9 ± 0.5  75.8 ± 0.5
CN(C)/C=C/[SiH3].[Br-] >> CBr.C[N-]/C=C/[SiH3]  +46.7 ± 0.5  52.4 ± 0.5
CN(C)/C=C/[SiH3].[Br-] >> C=CN(C)C.[SiH2-]Br  +26.4 ± 0.6  76.5 ± 0.5
CN(C)/C=C/C(F)F.C[O-] >> CN(C)/[C-]=C/C(F)F.CO  +6.2 ± 0.7  7.7 ± 0.7
CN(C)/C=C/C(F)F.C[O-] >> CN(C)/C=C/[C-](F)F.CO  +17.5 ± 0.7  17.9 ± 0.7
COc1ccc(C=C=O)cc1.[NH4+] >> COc1ccc(CC#[O+])cc1.N  +6.7 ± 0.8  11.0 ± 0.8
CN(C)/C=C/S.O=P([O-])(O)O >> CN(C)/C=C/[S-].O=P(O)(O)O  -1.9 ± 0.8  2.1 ± 0.8
CN(C)/C=C/S.O=P([O-])(O)O >> CN(C)CC(S)OP(=O)([O-])O  -0.9 ± 0.8  50.0 ± 0.8
CN(C)/C=C/S.O=P([O-])(O)O >> CN/C=C/S.COP(=O)([O-])O  +3.3 ± 0.8  78.7 ± 0.8
O=C=CCO.O=[N+]=O >> C=CC#[O+].O=[N+]([O-])O  -14.2 ± 0.6  8.9 ± 0.6
C=CN(C)C.[OH-] >> O.[CH-]=CN(C)C  +13.2 ± 0.4  14.3 ± 0.4
C=CN(C)C.[OH-] >> [CH2-]C(O)N(C)C  +13.7 ± 0.5  20.4 ± 0.4
C=CN(C)C.[OH-] >> CN(C)[CH-]CO  +18.8 ± 0.4  25.4 ± 0.4
CN(C)/C=C/C(F)(F)F.[Br-] >> CBr.C[N-]/C=C/C(F)(F)F  +37.0 ± 0.8  42.9 ± 0.8
CN(C)/C=C/C(F)(F)F.[Br-] >> C=[NH+]C.[Br-].[CH-]=CC(F)(F)F  +62.4 ± 0.8  107.7 ± 0.7
C=CCC=C=O.C=[O+]C >> COC/[O+]=C1/C[C@H]2C[C@@H]12  -23.3 ± 0.4  9.2 ± 0.4
C=CCC=C=O.C=[O+]C >> C=CC/C=C/OC[O+]=C  -1.1 ± 0.4  29.8 ± 0.4
C=CCC=C=O.C=[O+]C >> C=CCC=C=[O+]C.C=O  +12.8 ± 0.4  51.7 ± 0.4
C=CN(C)C.[Br-] >> C=C[N-]C.CBr  +47.6 ± 0.4  50.7 ± 0.5
C=CN(C)C.[Br-] >> Br.C=NC.[CH-]=C  +94.6 ± 0.4  116.6 ± 0.4